Calculated reaction energies (electronic energies, gas phase; products in contact; ±0.02 eV)

Reactions of CO[C@@]1(Br)[C@H]2C[C@H]21

| product | reaction energy (eV) | kind |
|---|---|---|
| C/[O+]=C1/[C@@H]2C[C@H]12.[Br-] | 1.03 | dissociation |
| COC1CC=C1Br | -0.62 |  |
| C=C/C=C(\Br)OC | -1.09 |  |